Computed reactions, easiest found (electronic energies, gas phase; relative to separate molecules; products apart, ions in contact; closed-shell steps only; from a machine-learned potential)

product, barrier, reaction energy (eV)

From C1N[C@@H]2S[C@H]12.ClC1=CC=C=N1
[S-][C@@H]1CN[C@H]1[C@@]1(Cl)C=CC#[N+]1	0.61 ± 0.09	-1.13 ± 0.09

* * *

From C/N=C(/C)OCCNC
C/N=C(/C)N(C)CCO	2.08 ± 0.03	0.09 ± 0.03
C=CNC.CNC(C)=O	2.25 ± 0.03	-0.36 ± 0.03
C=NC(C)=O.CCNC	2.96 ± 0.03	0.23 ± 0.03
C=C=NC.CNCCO	3.11 ± 0.03	1.35 ± 0.03
C/N=C(/C)CNC.C=O	4.38 ± 0.03	0.96 ± 0.03

* * *

From C=C1C(F)SCN1C#N
N#CCC1=NCSC1F	2.79 ± 0.03	-0.73 ± 0.03
C#CC(F)SCN=C=N	3.08 ± 0.03	1.58 ± 0.03
C/C(=C\F)N(C#N)C=S	3.43 ± 0.09	0.39 ± 0.03
CC1=C(F)SCN1C#N	3.62 ± 0.09	0.17 ± 0.03
C=C1C2=NN2CSC1F	3.63 ± 0.09	2.39 ± 0.03

* * *

From CC(C)(C)[NH2+]CCl
C.CC(C)=[NH+]CCl	3.17 ± 0.02	0.40 ± 0.02
C.CC1(C)[NH2+]C1Cl	4.81 ± 0.09	1.16 ± 0.02
CC1([NH2+]CCl)CC1.[H][H]	5.33 ± 0.09	2.15 ± 0.02

* * *

From N=CC(=S)NN(F)CN
F.N=CC(=S)/N=N/CN	0.63 ± 0.03	-0.73 ± 0.03
N=CC(F)([S-])/[NH+]=N\CN	1.44 ± 0.03	-0.22 ± 0.03
N=C/C(S)=N\N(F)CN	1.67 ± 0.03	0.42 ± 0.03
NCN(F)NC1(S)C=N1	2.67 ± 0.09	1.39 ± 0.03

* * *

From CC(=S)/C(N)=N\N
C/C(S)=C(\N)N=N	0.61 ± 0.02	0.24 ± 0.02
CC(=S)C(=N)NN	2.11 ± 0.02	0.00 ± 0.02
C[C@@H]1S[C@@]1(N)N=N	2.21 ± 0.09	0.50 ± 0.02

* * *

From CCN(F)C#CN(F)F
CCN(F)C(F)=C=NF	1.10 ± 0.03	-2.48 ± 0.03
C=C.FN=C=CN(F)F	1.91 ± 0.03	0.25 ± 0.03

* * *

From C[C@@H](O)[C@H]1CC[C@@](C)(N)S1
CC(=N)CC[C@@H](S)[C@@H](C)O	1.81 ± 0.03	0.68 ± 0.03
C=C[C@H]1CC[C@@](C)(N)S1.O	3.22 ± 0.03	0.84 ± 0.03
C=C1CC[C@H]([C@@H](C)O)S1.N	3.36 ± 0.03	0.79 ± 0.03
CC1=CC[C@H]([C@@H](C)O)S1.N	3.36 ± 0.03	0.76 ± 0.03
C.C[C@@H](O)[C@H]1CCC(=N)S1	3.82 ± 0.09	0.57 ± 0.03
CC1(N)CCCS1.CC=O	3.87 ± 0.03	0.81 ± 0.03

* * *

From C[C@@](F)([C@@H](P)Cl)[C@H]1NC=CO1
C[C@@](F)(C=P)[C@H]1NC=CO1.Cl	2.29 ± 0.03	0.65 ± 0.03
C=C([C@@H](P)Cl)[C@H]1NC=CO1.F	2.60 ± 0.04	0.75 ± 0.03
C/C(=C(\P)Cl)C1NC=CO1.F	2.87 ± 0.03	0.62 ± 0.03
C[C@](F)(/C=N/CC=O)[C@@H](P)Cl	3.06 ± 0.03	-0.04 ± 0.03

* * *

From C/N=c1\sscc1N(C)N=S
C/N=C1\SSN=[N+](C)\C1=C\[S-]	1.72 ± 0.03	0.71 ± 0.03
CN1C2=C3C(SS2)SN1N3C	2.69 ± 0.04	2.60 ± 0.04
C/N=c1\sscc1/N=[N+](/C)[S-]	2.94 ± 0.03	0.08 ± 0.03

* * *

From CCC(F)N(N)CO
C=O.CCC(F)NN	2.02 ± 0.03	0.81 ± 0.02
C[C@@H]1[C@@H](F)N1CO.N	3.62 ± 0.09	0.57 ± 0.02

* * *

From CC[C@@H]1N[C@@]1([SiH2]F)C(=O)F
CC/C=[NH+]\C([SiH2]F)=C(\[O-])F	1.58 ± 0.03	0.13 ± 0.03
CC/C=N/C([SiH2]F)C(=O)F	3.16 ± 0.03	-0.25 ± 0.03